Computed reactions, easiest found (electronic energies, gas phase; products apart; closed-shell steps only; ±0.6 kcal/mol)

From C=CCS/C=C/[SiH3]
1. C=CCC([SiH3])C=S; barrier 26 kcal/mol; ΔE 0 kcal/mol
2. C=CC.[SiH3]C=C=S; barrier 45 kcal/mol; ΔE 17 kcal/mol
3. [SiH3]CC1C=CCS1; barrier 91 kcal/mol; ΔE -18 kcal/mol


From C=CC(S)S/C=C/CC(C)=O
1. CC(=O)CC(C=S)C/C=C\S; barrier 31 kcal/mol; ΔE -5 kcal/mol
2. C=CC=S.CC(=O)CCC=S; barrier 33 kcal/mol; ΔE 13 kcal/mol
3. C=CC=S.CC(=O)C/C=C/S; barrier 43 kcal/mol; ΔE 16 kcal/mol


From C=CC(S/C=C/NC(C)=O)C(C)C
1. CC(=O)NC(C=S)C/C=C\C(C)C; barrier 30 kcal/mol; ΔE -3 kcal/mol
2. C.C=CC(S/C=C/N=C=O)C(C)C; barrier 87 kcal/mol; ΔE 17 kcal/mol


From C=CSC(C=C)C(F)F
1. FC(F)/C=C/CCC=S; barrier 24 kcal/mol; ΔE -4 kcal/mol
2. C/C=C/C(F)F.C=C=S; barrier 46 kcal/mol; ΔE 18 kcal/mol
3. C/C=C\C(F)F.C=C=S; barrier 47 kcal/mol; ΔE 20 kcal/mol
4. C=CC=C(F)F.CC=S; barrier 55 kcal/mol; ΔE 20 kcal/mol
5. C=C=CC(F)F.CC=S; barrier 58 kcal/mol; ΔE 30 kcal/mol


From C=CSC(F)C=C
1. F/C=C/CCC=S; barrier 26 kcal/mol; ΔE -2 kcal/mol
2. C/C=C/F.C=C=S; barrier 47 kcal/mol; ΔE 20 kcal/mol
3. C/C=C\F.C=C=S; barrier 47 kcal/mol; ΔE 19 kcal/mol
4. C=C=CF.CC=S; barrier 64 kcal/mol; ΔE 36 kcal/mol


From C=CC(CC(=O)O)S/C=C/CC#N
1. N#CC/C=C/SC1=CCC(O)(O)C1; barrier 70 kcal/mol; ΔE 5 kcal/mol
2. C#CSC(C=C)CC(=O)O.C=C=N; barrier 84 kcal/mol; ΔE 64 kcal/mol


From C=CCS/C=C\F
1. C=CCC(F)C=S; barrier 26 kcal/mol; ΔE -3 kcal/mol
2. C=CC.FC=C=S; barrier 49 kcal/mol; ΔE 33 kcal/mol
3. C=C[CH-]/[S+]=C\CF; barrier 55 kcal/mol; ΔE 25 kcal/mol
4. C=C=C.FCC=S; barrier 64 kcal/mol; ΔE 35 kcal/mol
5. F[C@@H]1C[C@@H]2CS[C@@H]21; barrier 77 kcal/mol; ΔE -2 kcal/mol


From C=CC(COC)S/C=C/c1cccs1
1. COC/C=C/CC(C=S)c1cccs1; barrier 27 kcal/mol; ΔE 2 kcal/mol


From C=CSC(C=C)OC(C)=O
1. CC(=O)O/C=C\CCC=S; barrier 28 kcal/mol; ΔE -5 kcal/mol
2. C/C=C/OC(C)=O.C=C=S; barrier 44 kcal/mol; ΔE 19 kcal/mol
3. C=CC=O.CC(=O)CC=S; barrier 52 kcal/mol; ΔE 20 kcal/mol
4. CC(=O)OC1=CCCCS1; barrier 63 kcal/mol; ΔE -23 kcal/mol


From C=CSC(C=C)C(N)=O
1. NC(=O)/C=C\CCC=S; barrier 20 kcal/mol; ΔE -6 kcal/mol
2. NC(=O)/C=C/CCC=S; barrier 28 kcal/mol; ΔE -6 kcal/mol
3. C/C=C/C(N)=O.C=C=S; barrier 44 kcal/mol; ΔE 17 kcal/mol
4. C/C=C\C(N)=O.C=C=S; barrier 44 kcal/mol; ΔE 19 kcal/mol
5. C=CSC(C=C)C(=N)O; barrier 46 kcal/mol; ΔE 12 kcal/mol
6. NC(=O)C1=CCCCS1; barrier 57 kcal/mol; ΔE -28 kcal/mol
7. C=C[C@@H]1S[C@H](C)OC1=N; barrier 59 kcal/mol; ΔE 2 kcal/mol
8. C=C[C@@H]1S[C@H](C)NC1=O; barrier 63 kcal/mol; ΔE -16 kcal/mol


From C=CC(CN)S/C=C/C(C)C
1. CC(C)C(C=S)C/C=C\CN; barrier 33 kcal/mol; ΔE 0 kcal/mol


From C=CCS/C=C\Cl
1. C=CCC(Cl)C=S; barrier 28 kcal/mol; ΔE -1 kcal/mol
2. C=CC.S=C=CCl; barrier 48 kcal/mol; ΔE 28 kcal/mol
3. C=C=C.S=CCCl; barrier 64 kcal/mol; ΔE 36 kcal/mol